Isomers by computed energy, kJ/mol (electronic energies, gas phase; best shapes found; ±2 kJ/mol)

C=NC(=N)C(C)=N < C=NC(=N)/C=N/C < C=NC(=[NH2+])C(=C)[NH-]
0, 36, 133

---

FC1=CCSC(Cl)C1 < C=CC(F)CC(=S)Cl < FC(/C=C/Cl)=C/CS < C=CC(F)(Cl)CC=S
0, 72, 76, 83